Easiest reactions found, calculated (gas phase, no zero-point energy; reactants and products apart; closed-shell steps only; machine-learned potential)

reaction, reaction energy, barrier (eV)
C=[O+][O-].CCC(C)=N>>CCC1(C)NCOO1,-2.60 ± 0.02,-0.28 ± 0.02
C=[O+][O-].CCC(C)=N>>CCC1(C)COON1,-1.45 ± 0.02,0.46 ± 0.02
C=[N+](C)[O-].CC(=N)c1cccs1>>CC(=N)[C@@]12CN(C)O[C@@H]1C=CS2,-0.38 ± 0.04,1.01 ± 0.04
C=[N+](C)[O-].CC(=N)c1cccs1>>C=C(NCN(C)O)c1cccs1,-0.52 ± 0.04,1.66 ± 0.04
C=[N+](C)[O-].CC(=N)c1cccs1>>C=NC.CC(=N)C1=CC=CS1=O,+0.36 ± 0.04,2.29 ± 0.04
C=C(C)C1(Cl)CCS1>>CC1=C(Cl)CCSC1,-0.78 ± 0.02,1.77 ± 0.09
C=C(C)C1(Cl)CCS1>>C=C.C=C(C)C(=S)Cl,+0.99 ± 0.02,2.61 ± 0.09
CC(=N)Cl.Oc1ccccc1>>C[C@@](N)(Cl)[C@@H]1C=CC=CC1=O,+0.01 ± 0.03,1.20 ± 0.03
CC(=N)Cl.Oc1ccccc1>>C[C@@]1(Cl)N[C@]2(O)C=C[C@H]1C=C2,+0.73 ± 0.03,1.86 ± 0.03
CC(=N)Cl.Oc1ccccc1>>C[C@@H](Cl)N[C@@H]1C=CC=CC1=O,+0.32 ± 0.03,2.33 ± 0.03
C=CO.N=CCC(N)=O>>NC(=O)CC(N)CC=O,-1.18 ± 0.03,0.80 ± 0.03
C=CO.N=CCC(N)=O>>CC(O)N/C=C/C(N)=O,-1.00 ± 0.03,1.70 ± 0.03
C=CO.N=CCC(N)=O>>NC(=O)/C=C/NCCO,-0.71 ± 0.03,1.95 ± 0.03
C=C1C(=O)N1C.N/C=C(/Cl)ON>>C=C1N(C)[C@@]1(O)[C@@](Cl)(C=N)ON,-0.72 ± 0.04,0.84 ± 0.04
C=C1C(=O)N1C.N/C=C(/Cl)ON>>C=C1N(C)C1(O)NO/C(Cl)=C\N,-0.71 ± 0.04,1.37 ± 0.04
Br.CC(=N)CO>>CC(=N)CBr.O,-0.23 ± 0.02,1.95 ± 0.02
Br.CC(=N)CO>>C.N=C(Br)CO,+0.04 ± 0.02,2.97 ± 0.02
CC(=N)C1CC1>>CC1=CCCN1,-0.54 ± 0.02,2.63 ± 0.09
CC(=N)C1CC1>>C=CCC(C)=N,-0.17 ± 0.02,2.84 ± 0.09
CC(=N)C1CC1>>C=C(N)C1CC1,+0.23 ± 0.02,2.87 ± 0.02
CC(=N)C1CC1>>CC(N)=C1CC1,+0.64 ± 0.02,4.13 ± 0.02
CC(=N)C1CC1>>C1CC1.CC#N,+0.37 ± 0.02,4.21 ± 0.02
CC(=N)C1CC1>>C.N#CC1CC1,+0.23 ± 0.02,4.36 ± 0.02